Loss of hydrogen fluoride, calculated barrier and reaction energy (gas phase, electronic energies; products apart; closed-shell steps only; ±2 kJ/mol)

barrier, reaction energy in kJ/mol
- CN1COC1(N)F → CN1COC1=N.F: 121, 41
- C[C@H](C(C)(C)S)[C@](C)(N)F → CC(=N)C(C)C(C)(C)S.F: 158, 47
- C/C(=C/OCO)C(N)F → C/C(C=N)=C/OCO.F: 160, 50
- CCOC(N)(F)CC(C)=O → CCO/C(N)=C\C(C)=O.F: 166, 74
- CO[C@](C)(/C=C\O)[C@@H](N)F → COC(C)(C=N)/C=C\O.F: 188, 73
- CC(O)(F)CC(C)(C)OC=N → CC(=O)CC(C)(C)OC=N.F: 190, 43
- C=C1NC1(F)NC → C=C1N/C1=N\C.F: 194, 73
- CC1(F)CSC=CN1 → C=C1CSC=CN1.F: 197, 73
- C=CCCC1=NC=NCC1F → C=CCCc1ccncn1.F: 213, -77
- CC1(F)COC(Br)=N1 → C=C1COC(Br)=N1.F: 237, 73
- CCC#CCC(C)F → C/C=C/C#CCC.F: 252, 55
- C/C(CF)=C(\O)[SiH2]S → C=C(C)/C(O)=[SiH]\S.F: 268, 135
- C=C/C(Cl)=C(/C)CF → C=C=C(Cl)C(=C)C.F: 276, 97
- F/C(Br)=C/C=S → F.S=CC#CBr: 361, 138
- CC/C(F)=C/C(C)C → CCC1=CC(C)C1.F: 411, 92